Calculated reactions, lowest barriers found (electronic energies, gas phase; products apart; closed-shell steps only)

Reactant: C=CC(C=O)CC
Product: C/C=C/C=O.C=C
Reaction energy: +20.5 ± 0.3 kcal/mol
Barrier: 55.2 ± 0.3 kcal/mol

Reactant: C=CC(C=O)CC
Product: CCC1=CCOC1
Reaction energy: -0.2 ± 0.3 kcal/mol
Barrier: 64.2 ± 2.0 kcal/mol

Reactant: C=CC(C=O)CC
Product: C=C/C(=C/O)CC
Reaction energy: +2.4 ± 0.3 kcal/mol
Barrier: 70.8 ± 0.3 kcal/mol

Reactant: C=CC(C=O)CC
Product: C#C.CC/C=C/O
Reaction energy: +46.4 ± 0.3 kcal/mol
Barrier: 71.5 ± 0.3 kcal/mol

Reactant: C=CC(C=O)CC
Product: C=C/C(=C\O)CC
Reaction energy: +3.6 ± 0.3 kcal/mol
Barrier: 71.7 ± 0.3 kcal/mol

Reactant: C=CC(C=O)CC
Product: CC[C@H]1C=C[C@@H]1O
Reaction energy: +16.1 ± 0.3 kcal/mol
Barrier: 90.7 ± 0.3 kcal/mol